Isomers, calculated energies in kJ/mol (gas phase, electronic energies; best shapes found; from a machine-learned potential, ±2 kJ/mol)

isomer,energy
N#CC(F)(Cl)CCC=C=S,0
N#CC(F)(Cl)CC=C=CS,44
F[C@]1(Cl)CCC(=S)[C@H]2N=C21,66
F[C@]1(Cl)CCC(=S)[C@@H]2N=C21,66
N#CC(F)(Cl)CCC1=CS1,110

---

isomer,energy
C=C(C)C(=O)Cc1ccco1,0
C=C1C[C@H]2C=CO[C@@H]2CC1=O,21
C=C(C)C1=C[C@H]2OC=C[C@H]2O1,55

---

isomer,energy
O=CCCc1ccccc1,0
O/C=C/Cc1ccccc1,35
C1=C[C@H]2CC=CO[C@@H]2C=C1,124
C1=CCC2(C=C1)CC=CO2,132
C=COC1C=CC=CC1=C,206
C1=C[C@H]2O[C@@H]3CCC2=C[C@H]13,326

---

isomer,energy
C=CCC1C=CN=N1,0
C=CC/C=C/C=[N+]=[N-],50
C=CCC=C=CN=N,138